[1,5] hydrogen shift, calculated barrier and reaction energy (electronic energies, gas phase; closed-shell steps only; machine-learned potential)

(barrier, reaction energy; kJ/mol)
B/C(C#C)=C(\CC)CN>>BC(=C=C)/C(=C\N)CC  220 ± 3  -31 ± 3
CC1CC(=O)/C1=C\O>>CC1CC(O)=C1C=O  43 ± 1  15 ± 1
C=C(O)/C(C#CO)=C(/C)N>>CC(=N)/C(C#CO)=C(\C)O  97 ± 3  -18 ± 3
CC1=C(C)CC(S)=C1>>CC1=CC(S)=CC1C  134 ± 2  9 ± 2
C#C/C(=C\C)CC(=C)OC>>C=C=C(C=C)CC(=C)OC  225 ± 2  4 ± 2
NC#C/C(F)=C(\CF)ON>>N=C=C=C(F)C(CF)ON  278 ± 3  -1 ± 3
C/C=C(/NC)C(=O)CN>>C=C/C(NC)=C(\O)CN  158 ± 3  48 ± 3
C#CC/C(C)=C(\P)N=O>>C#CCC(=C)/C(P)=N\O  109 ± 3  -39 ± 3
N=C(O)/C(=C\O)CS>>N/C(O)=C(\C=O)CS  21 ± 2  0 ± 2
C=C1CC(N)N=C1F>>CC1=C(F)N=C(N)C1  288 ± 2  -31 ± 2